Calculated reactions (electronic energies, gas phase; from a machine-learned potential)

reaction, barrier (kcal/mol)
COC(C)COC(C)=C=N >> COC(C)/C=[O+]/[C-](C)C=N  41.3 ± 0.7
COC(C)COC(C)=C=N >> CO[C@H](C)CO[C@@]1(C)C=N1  63.1 ± 0.7
COC(C)COC(C)=C=N >> CC1COC(C)(C)C(=N)O1  70.7 ± 2.1